Calculated reactions and barriers (gas phase, electronic energies; products apart, ions in contact; from a machine-learned potential)

C[C@H]1C[C@H:1]2[N:2](F)[C@@:3]2(N)C1 → C[C@H]1C/[C:1](=[N:2]/F)[C@@H:3](N)C1 (rearrangement): broken C1–H4, N2–C3; formed C3–H4; ΔE = -20.0 ± 0.6 kcal/mol   barrier 34.8 ± 0.6 kcal/mol

C[C@H]1C[C@H:1]2[N:2]([F:3])[C@@:4]2([NH2:5])C1 → CC1C[CH:1]=[N:2][C:4](=[NH:5])C1.[FH:3] (loss of hydrogen fluoride): broken C1–C4, N2–F3, N5–H6; formed F3–H6; ΔE = -53.5 ± 0.6 kcal/mol   barrier 41.6 ± 2.1 kcal/mol

C[C@@H]1C[C@@]2(N)[C@@H:2]([CH2:1]1)[N:3]2F → C[C@@H]1C[C@](N)([NH:3]F)[CH:2]=[CH:1]1 (rearrangement): broken C1–H4, C2–N3; formed N3–H4; ΔE = -10.0 ± 0.6 kcal/mol   barrier 54.3 ± 0.6 kcal/mol

C[C@@H]1C[C@@:5]2([NH2:6])[C@@H:2]([CH2:1]1)[N:3]2[F:4] → CC1C[C:5](=[NH:6])[CH:2]=[N:3][CH2:1]1.[FH:4] (loss of hydrogen fluoride): broken C1–C2, N3–F4, N3–C5, N6–H7; formed C1–N3, F4–H7; ΔE = -48.1 ± 0.6 kcal/mol   barrier 55.4 ± 0.7 kcal/mol

COCN(N)[CH:1](N)[O:2]C=O → COCN(N)[CH:1]=[NH2+].[O-]C=[O:2] (dissociation): broken C1–O2; ΔE = 6.0 ± 0.7 kcal/mol   barrier 13.2 ± 0.7 kcal/mol

COCN(C(N)O[CH:2]=[O:3])[NH2:1] → COCN1[C@@H](N)O[C@H:2]([OH:3])[NH:1]1 (rearrangement): broken N1–H4; formed N1–C2, O3–H4; ΔE = 5.6 ± 0.7 kcal/mol   barrier 52.3 ± 0.7 kcal/mol

BN=[C:1]=C(/C=[CH:2]/C)CC → BN=[C:1]1C(CC)=C[CH:2]1C (ring closure (ring of 4)): formed C1–C2; ΔE = -0.5 ± 0.6 kcal/mol   barrier 33.7 ± 0.6 kcal/mol

C/C=C/C(CC)=[C:2]=N[BH2:1] → C/C=C/C(CC)=[CH:2]/N=[BH:1] ([1,3] hydrogen shift): broken B1–H3; formed C2–H3; ΔE = -9.6 ± 0.6 kcal/mol   barrier 45.7 ± 0.7 kcal/mol

BN=[C:1]=C(/C=[CH:2]/C)[CH2:3]C → BN=[C:1]1/C(=C/[CH2:2]C)[CH:3]1C (rearrangement): broken C3–H4; formed C1–C3, C2–H4; ΔE = 25.9 ± 0.6 kcal/mol   barrier 72.7 ± 2.1 kcal/mol